Calculated reactions, lowest barriers found (gas phase, electronic energies; relative to separate molecules; products apart, ions in contact; machine-learned potential)

{"reactant": "N/N=C1/CCPC(Cl)O1", "reactions_kj_mol": [{"product": "Cl.N/N=C1/CCP=CO1", "reaction_energy": 53, "barrier": 164, "error": 3, "type": "loss of hydrogen chloride"}, {"product": "NNC(=O)CC/P=C/Cl", "reaction_energy": -9, "barrier": 192, "error": 3}, {"product": "N/N=C(\\O)CC/P=C/Cl", "reaction_energy": 28, "barrier": 261, "error": 3}, {"product": "NNC1=CCPC(Cl)O1", "reaction_energy": 50, "barrier": 291, "error": 3, "type": "[1,3] hydrogen shift"}, {"product": "NN=C=CCPC(O)Cl", "reaction_energy": 129, "barrier": 292, "error": 3}]}

{"reactant": "CS(=O)C(C=O)/C=C/[N+](=O)[O-]", "reactions_kj_mol": [{"product": "CS(=O)C(C=O)C1C=[N+]([O-])O1", "reaction_energy": 84, "barrier": 224, "error": 3, "type": "ring closure (ring of 4)"}]}

{"reactant": "COCOCN.O=[O+][O-]", "reactions_kj_mol": [{"product": "COCOC(N)OOO", "reaction_energy": -221, "barrier": 91, "error": 9, "type": "addition"}, {"product": "COCOC=[NH2+].[O-]OO", "reaction_energy": 61, "barrier": 101, "error": 9, "type": "hydrogen transfer between molecules"}, {"product": "COCOCNOOO", "reaction_energy": -50, "barrier": 108, "error": 9, "type": "addition"}, {"product": "COC(OCN)OOO", "reaction_energy": -208, "barrier": 115, "error": 9, "type": "addition"}]}